Calculated relative energies of isomers, eV (electronic energies, gas phase; best shapes found; machine-learned potential)

CC(C)=CC(=O)C=N < CC1C=C(C=N)OC1 < CC1=C/C(=C\N)OC1 < N/C=C1/OC[C@@H]2C[C@H]12 < C[C@@H]1CO[C@@]2(C=N2)C1 < CC(C#CC=N)CO < C[C@@H]1COC2=CN[C@@H]21
0.00, 0.10 ± 0.02, 0.19 ± 0.02, 0.69 ± 0.02, 1.14 ± 0.02, 1.27 ± 0.02, 1.75 ± 0.02

---

N#CC(C=O)NC=O < N#C[CH-]/[NH+]=C/OC=O < O=COC1N=C=CN1
0.00, 1.55 ± 0.09, 2.95 ± 0.09

---

[C-]#[N+]CC(=O)F < O=C=C/N=C/F < O=C1CN=C1F < C=NC(F)=C=O < FC1=N[C@@H]2O[C@H]12 < OC1=CN=C1F
0.00, 0.57 ± 0.02, 0.59 ± 0.02, 1.20 ± 0.02, 2.37 ± 0.02, 2.47 ± 0.02

---

CCC1=NCC(C)C1 < C=C(C)CC(=N)CC < CC1C(=N)CC1(C)C < C=C(C)C/C(N)=C\C < CCC1=NC(C)(C)C1
0.00, 0.59 ± 0.02, 0.70 ± 0.02, 0.74 ± 0.02, 0.76 ± 0.02